Calculated barriers (gas phase, electronic energies; relative to separate molecules; machine-learned potential)

{"reactant": "CO/C=C/CS.FC1=C[C]OC1", "reactions_ev": [{"product": "CO/C=C/CSC1C=C(F)CO1", "barrier": 0.13, "error": 0.04, "type": "addition"}]}

{"reactant": "C=P.COC(=O)/C=C/N(C)C", "reactions_ev": [{"product": "COC1=CC(N(C)C)CPO1", "barrier": 0.79, "error": 0.03, "type": "[4+2] cycloaddition"}, {"product": "COC1=CC(N(C)C)PCO1", "barrier": 1.15, "error": 0.03, "type": "[4+2] cycloaddition"}, {"product": "C=PO/C(=C\\CN(C)C)OC", "barrier": 1.65, "error": 0.04, "type": "addition"}, {"product": "C=PC(/C=C(\\O)OC)N(C)C", "barrier": 1.79, "error": 0.03, "type": "addition"}, {"product": "CO/C(O)=C/C(C=P)N(C)C", "barrier": 2.05, "error": 0.03, "type": "addition"}, {"product": "C=PC(CC(=O)OC)N(C)C", "barrier": 2.16, "error": 0.09, "type": "addition"}, {"product": "CCPOC(=O)/C=C/N(C)C", "barrier": 2.49, "error": 0.04}]}